Loss of formaldehyde, calculated barrier and reaction energy (gas phase, no zero-point energy; products apart; closed-shell steps only)

barrier, reaction energy in kcal/mol
O=CC(CO)CF | C=O.O/C=C/CF | 40.8 ± 0.5 | +27.6 ± 0.5
NC(=O)C(CO)C[SiH3] | C=O.N/C(O)=C\C[SiH3] | 43.0 ± 0.6 | +44.2 ± 0.6
C=C(C)C(CO)COC | C=O.COCC=C(C)C | 44.0 ± 0.4 | +19.9 ± 0.4
CC#CC(NCO)C(=O)CN | C=O.CC#CC(N)C(=O)CN | 47.3 ± 0.8 | +17.2 ± 0.8
CC(CO)c1ccc(F)cc1 | C/C=C1\C=CC(F)=CC1.C=O | 62.4 ± 0.8 | +51.3 ± 0.8
CCC(CO)c1ccc(N)cc1 | C=O.CC/C=C1\C=CC(N)=CC1 | 62.9 ± 0.8 | +51.0 ± 0.8
N#CCC(O)(S)C=O | C=O.N#CCC(O)=S | 71.3 ± 0.6 | +17.5 ± 0.6
CC(CO)[Si](C)(C)C | C=O.CC[Si](C)(C)C | 85.2 ± 0.6 | +18.3 ± 0.6
CC(=O)NCC(CO)[Si](C)(C)C | C=O.CC(=O)NCC[Si](C)(C)C | 88.3 ± 0.8 | +19.8 ± 0.8
NCCC(CO)CO | C=O.NCCCCO | 91.6 ± 0.6 | +21.5 ± 0.6
CC(CO)c1ccncc1 | C=O.CCc1ccncc1 | 92.7 ± 0.7 | +19.7 ± 0.7
C=C(C)C(CO)CCOC | C=C(C)CCCOC.C=O | 92.7 ± 0.4 | +19.9 ± 0.4
COc1ccc(C(C)CO)cc1 | C=O.CCc1ccc(OC)cc1 | 93.2 ± 0.5 | +20.6 ± 0.5
CC#CC(C)CO | C=O.CC#CCC | 93.7 ± 0.3 | +20.7 ± 0.3
CCCC(CO)OC | C=O.CCCCOC | 93.9 ± 0.3 | +19.7 ± 0.3
N#Cc1ccc(CCCO)cc1 | C=O.CCc1ccc(C#N)cc1 | 93.9 ± 0.8 | +18.1 ± 0.8
CC#CCCCO | C=O.CC#CCC | 94.0 ± 0.3 | +18.8 ± 0.3
COCC(CO)CC1CC1 | C=O.COCCCC1CC1 | 94.1 ± 0.4 | +20.9 ± 0.4
OCCCC(F)F | C=O.CCC(F)F | 94.3 ± 0.5 | +17.9 ± 0.5
NC(=O)C(CO)Cc1cccs1 | C=O.NC(=O)CCc1cccs1 | 95.0 ± 0.8 | +22.0 ± 0.8
COCC(CO)CC(C)=O | C=O.COCCCC(C)=O | 95.0 ± 0.4 | +20.0 ± 0.4
C#CCC(CO)CC(F)(F)F | C#CCCCC(F)(F)F.C=O | 95.0 ± 0.8 | +18.8 ± 0.8
CC#CC(CO)CCC(C)=O | C=O.CC#CCCCC(C)=O | 95.1 ± 0.5 | +21.5 ± 0.4
CC(CO)CO | C=O.CCCO | 95.2 ± 0.3 | +21.3 ± 0.2
CSC(CO)Cc1ccc(Cl)cc1 | C=O.CSCCc1ccc(Cl)cc1 | 95.6 ± 0.9 | +22.1 ± 0.9